Reactions found by calculation (electronic energies, gas phase; relative to separate molecules)

reactant: CC(S)=C=[C:2]=[CH2:1].CO[CH2:3]OC
product: CO[CH:3](OC)[C:2](=C=C(C)S)[CH3:1]
bonds: broken C3–H4; formed C1–H4, C2–C3
barrier: 201 ± 9 kJ/mol
reaction energy: -140 ± 3 kJ/mol

reactant: CC(S)=C=[C:2]=[CH2:1].COCO[CH3:3]
product: COCO[CH2:3][C:2](=C=C(C)S)[CH3:1]
bonds: broken C3–H4; formed C1–H4, C2–C3
barrier: 216 ± 9 kJ/mol
reaction energy: -130 ± 3 kJ/mol

reactant: CSC1=C[C@@H:1]2[C@H](F)OC(=C1)[CH2:2]2
product: CSC1=CC(=[CH2:2])OC(F)[CH:1]=C1
bonds: broken C1–C2
barrier: 65 ± 3 kJ/mol
reaction energy: -127 ± 3 kJ/mol

reactant: CSC1=[CH:1][C@H:2]2C[C:3](=C1)O[C@H]2F
product: CSC1=C[C@:3]23C[C@:2]2([C@H](F)O3)[CH2:1]1
bonds: broken C2–H4; formed C1–H4, C2–C3
barrier: 289 ± 3 kJ/mol
reaction energy: -21 ± 3 kJ/mol

reactant: CSC1=[CH:1][C@@H]2[C@H](F)OC(=C1)[CH2:2]2
product: CSC1=CC2=[CH:2][C@@H]([C@H](F)O2)[CH2:1]1
bonds: broken C2–H3; formed C1–H3
barrier: 317 ± 9 kJ/mol
reaction energy: +24 ± 3 kJ/mol

reactant: CSC1=C[C@H]2C[C:1](=[CH:2]1)[O:3][C@H]2F
product: CSC1=C[C@H]([C@H](F)[OH:3])C[C:1]#[C:2]1
bonds: broken C1–O3, C2–H4; formed O3–H4
barrier: 318 ± 4 kJ/mol
reaction energy: +63 ± 3 kJ/mol

reactant: CSC1=[CH:1][C@@H]2[C@H](F)O[C:3](=C1)[CH2:2]2
product: CSC1=C[C@H:3]2O[C@@H](F)[C@H]3[C@@H:1]1[C@H:2]32
bonds: broken C2–H4; formed C1–C2, C3–H4
barrier: 327 ± 9 kJ/mol
reaction energy: -139 ± 3 kJ/mol